Calculated relative energies of isomers, kcal/mol (gas phase, no zero-point energy; best shapes found; from a machine-learned potential, ±0.4 kcal/mol)

| isomer | energy |
|---|---|
| CC1=NOCC1O | 0.0 |
| C/C(O)=C(/C)N=O | 13.2 |
| CON=C=C(C)O | 37.8 |

| isomer | energy |
|---|---|
| FC1(Cl)CCS1 | 0.0 |
| F[C@H]1SC[C@H]1Cl | 1.0 |
| FC1(CCl)CS1 | 1.4 |
| F[C-]1CC[S+]1Cl | 33.6 |